Calculated relative energies of isomers, kJ/mol (electronic energies, gas phase; best shapes found)

OC1(CF)CCOCC1  0
OCC1(CF)CCOC1  35 ± 3
C=CC(CO)(CO)CF  74 ± 3

---

N#CC/C=C(\S)C=O  0
N#CC/C(C=S)=C\O  8 ± 2
N#CCC(=C=S)CO  72 ± 2
N#CCC1=C(S)C1O  163 ± 2
N#CC/C([C]S)=C/O  172 ± 2

---

CC(O)CC#N  0
C=CCC(=N)O  30 ± 2
CC(=N)CC=O  41 ± 2
C=C(N)CC=O  52 ± 2
C=C(N)/C=C/O  76 ± 2
N=C1CC(O)C1  103 ± 2
NC1=CC(O)C1  114 ± 2

---

N=CCC(N)/C(F)=N/NPO  0
F[C@]1([C@H]2CCNN2)NNPO1  39 ± 3
OPN/N=C(\F)C1CCNN1  57 ± 3
OPNN/C(F)=C1\CCNN1  115 ± 3
N=[NH+]CC/C=C(\F)[N-]NPO  264 ± 9